Easiest reactions found, calculated (gas phase, electronic energies; products apart; closed-shell steps only; machine-learned potential, ±0.7 kcal/mol)

reaction, reaction energy, barrier (kcal/mol)
BN1CC(C)C1(C)C>>BN=C.CC=C(C)C,26.8,72.2
BN1CC(C)C1(C)C>>BNCC(C)C(=C)C,-3.7,79.1
C=CN(C)C(C)COCF>>C/C=N/C.C=CCOCF,16.8,55.7
C=CN(C)C(C)COCF>>C/C=N\C.C=CCOCF,20.3,60.3
C=CN(C)C(C)COCF>>C/C=C/OCF.C/C=N\C,17.4,63.5
C=CN(C)C(C)COCF>>C=CCOCF.C=CNC,21.2,73.4